Easiest reactions found, calculated (gas phase, electronic energies; products apart; from a machine-learned potential)

ClCc1cnc[nH]1
  ClCC1=NCN=C1   Ea = 51.0 ± 0.5 kcal/mol   reaction energy +15.6 ± 0.5 kcal/mol  ([1,5] hydrogen shift)
  ClCC1C=NC=N1   Ea = 53.8 ± 0.5 kcal/mol   reaction energy +17.6 ± 0.5 kcal/mol  ([1,5] hydrogen shift)

NCOC(=S)OO
  C=N.O=C(S)OO   Ea = 14.2 ± 0.5 kcal/mol   reaction energy +13.6 ± 0.5 kcal/mol

C=C1CCNC1(P)CC
  C=C1CCN=C1CC.P   Ea = 42.9 ± 2.1 kcal/mol   reaction energy +8.6 ± 0.7 kcal/mol
  C=C.CC1=C(P)NCC1   Ea = 55.2 ± 0.6 kcal/mol   reaction energy +21.3 ± 0.7 kcal/mol  (loss of ethylene)
  C=C1[CH-]C[NH2+]C1(P)CC   Ea = 68.8 ± 0.6 kcal/mol   reaction energy +53.6 ± 0.6 kcal/mol  (hydrogen shift)
  C=NC(P)(CC)C(=C)C   Ea = 78.9 ± 2.1 kcal/mol   reaction energy +16.4 ± 0.6 kcal/mol